Retro-[4+2] cycloaddition: 12 computed examples (electronic energies, gas phase; closed-shell steps only)

(barrier; eV)
- CSN1CN=C=CO1 → C=NSC.N#CC=O: 0.07 ± 0.02
- CCC1=C(N)ONPC1 → C=C(CC)C(N)=O.N=P: 0.24 ± 0.03
- C=C1OC([SiH3])=C=C(C)N1O → C/C(C#C[SiH3])=N\O.C=C=O: 0.48 ± 0.03
- Fc1no[nH]on1F → N=O.O=N/C(F)=N/F: 0.74 ± 0.03
- BOC1=CCCCO1 → BOC(=O)C=C.C=C: 2.02 ± 0.02
- C1C[C@H]2N=N[C@@H]1CO2 → C1=NN=CCC1.C=O: 2.10 ± 0.02
- N=NC1=C=NCCC1 → C=C.C=NC#CN=N: 2.55 ± 0.03
- CC1=CSN=C(F)C1CN → C/C(C=S)=C\CN.N#CF: 2.78 ± 0.03
- C=C1C(C)=COCC1C → C=C=C(C)C=O.C=CC: 3.20 ± 0.02
- CC1(C(=O)Cl)N=CCCC1=S → C=C/N=C(\C)C(=O)Cl.C=C=S: 3.21 ± 0.03
- C/C(S)=C1\CC(N)(F)C=CO1 → C=C=C(C)S.N/C(F)=C/C=O: 3.24 ± 0.03
- CC1(C)CON=C(N)C1=N → C=C(C)C.N=C=C(N)N=O: 3.63 ± 0.03